[1,4] hydrogen shift: 12 computed examples (gas phase, no zero-point energy; closed-shell steps only)

barrier in kcal/mol
O=c1oocc1S → Oc1o[o+]cc1[S-]: 23.7 ± 0.5
CC=C=C(N)N[SiH](C)C=O → C/C=C/C(N)=[NH+]\[Si](C)=C\[O-]: 29.2 ± 0.7
OC(=C=S)C1=NOCC1 → [O-]/C(C#[S+])=C1/CCON1: 31.1 ± 0.6
C=N/C(N=O)=N/C → C=NC(=[N+]=C)N[O-]: 33.3 ± 2.1
C/C=C(N)/C(O)=N/C → CCC(=[NH2+])/C([O-])=N/C: 34.4 ± 0.6
C=C(C=O)NP → C/C(=C/[O-])[NH+]=P: 36.0 ± 0.4
CC#CN(C)O → CC=C=[N+](C)[O-]: 52.7 ± 0.4
C=C(C=O)NP → C/C(=C\[O-])[NH+]=P: 59.3 ± 0.4
C/C=N/C(=C=N)CCO → C/C=[NH+]/[C-](C#N)CCO: 60.5 ± 0.6
N#[N+][N](C[N+](=O)[O-])[Al-]([Cl])([Cl])[Cl] → N=N/[N+](=C\[N+](=O)[O-])[Al-]([Cl])([Cl])[Cl]: 72.6 ± 0.8
CC(=C=C(O)C#N)C=O → CC(=C=C([O-])C#[NH+])C=O: 80.9 ± 0.6
C=C1OC(Br)/C1=N\C → C/N=C1/C(C)=[O+][C-]1Br: 84.5 ± 0.7